Calculated reactions, lowest barriers found (electronic energies, gas phase; products apart; closed-shell steps only; ±2 kJ/mol)

CC[C@@H](O)[C@](C)(CC)[C@@H](C)O

| product | barrier (kJ/mol) | reaction energy (kJ/mol) |
|---|---|---|
| C/C=C/[C@](C)(CC)[C@@H](C)O.O | 276 | 57 |
| CC.CC[C@@](C)(C=O)[C@@H](C)O | 358 | 50 |
| CC=O.CC[C@@H](C)[C@H](O)CC | 382 | 64 |

BC#COCOC=O

| product | barrier (kJ/mol) | reaction energy (kJ/mol) |
|---|---|---|
| BC(=C=O)C=O.C=O | 115 | -61 |
| O=COCOC1=CB1 | 212 | -76 |
| BC#COC=O.C=O | 293 | 88 |